Lowest calculated barriers found (gas phase, no zero-point energy; relative to separate molecules; products apart, ions in contact; closed-shell steps only)

Start: CC1=C(Cl)CC([SiH3])NN1C
1. C=C(Cl)/C(C)=N/C.N=C[SiH3]; activation energy 39.8 ± 0.8 kcal/mol, reaction energy 16.8 ± 0.7 kcal/mol  (retro-[4+2] cycloaddition)
2. CC1=[N+](C)[N-][C@H]([SiH3])C[C@@H]1Cl; activation energy 41.1 ± 0.7 kcal/mol, reaction energy 8.6 ± 0.7 kcal/mol  (hydrogen shift)
3. C/N=C(\C)C([SiH3])(Cl)CC=N; activation energy 45.9 ± 2.2 kcal/mol, reaction energy -12.9 ± 0.7 kcal/mol
4. CC1=C(Cl)CC(N[SiH3])N1C; activation energy 55.6 ± 2.1 kcal/mol, reaction energy -37.6 ± 0.7 kcal/mol
5. CN/C(C)=C(Cl)\C=C/N[SiH3]; activation energy 57.0 ± 0.7 kcal/mol, reaction energy -26.8 ± 0.7 kcal/mol
6. C/N=C(/C)C(Cl)CC(=N)[SiH3]; activation energy 60.6 ± 0.8 kcal/mol, reaction energy -10.8 ± 0.7 kcal/mol
7. C=N/C(C)=C(/Cl)CC(N)[SiH3]; activation energy 72.3 ± 0.7 kcal/mol, reaction energy -7.8 ± 0.7 kcal/mol
8. C=C(Cl)[C-](C)/[N+](C)=N\C[SiH3]; activation energy 91.6 ± 0.7 kcal/mol, reaction energy 34.4 ± 0.7 kcal/mol


Start: COCCC1=CCC1
1. C=CC(=C)CCOC; activation energy 35.9 ± 0.4 kcal/mol, reaction energy -9.2 ± 0.3 kcal/mol  (ring opening)
2. CCC=C=CCOC; activation energy 78.7 ± 2.0 kcal/mol, reaction energy 4.6 ± 0.3 kcal/mol
3. C#CCCOC.C=C; activation energy 81.3 ± 2.0 kcal/mol, reaction energy 31.7 ± 0.3 kcal/mol  (retro-[2+2] cycloaddition)


Start: FSC(=S)O[C@H]1N[C@@H]1F
1. F[CH-]/[NH+]=C/OC(=S)SF; activation energy 39.7 ± 0.6 kcal/mol, reaction energy 29.4 ± 0.6 kcal/mol  (ring opening)


Start: S=C(Cl)/N=C1/[C@@H]2C[C@H]12
1. [Cl-].[S+]#C/N=C1/[C@@H]2C[C@H]12; activation energy 22.2 ± 0.6 kcal/mol, reaction energy 17.9 ± 0.6 kcal/mol  (dissociation)
2. S/C(Cl)=N\C1=C2CC21; activation energy 30.3 ± 0.6 kcal/mol, reaction energy 28.7 ± 0.6 kcal/mol  ([1,5] hydrogen shift)
3. C=CC=C=NC(=S)Cl; activation energy 42.0 ± 0.6 kcal/mol, reaction energy -16.2 ± 0.6 kcal/mol


Start: C#CC(Cl)CN.CN/N=C/CS
1. C[NH+](C=C=CCN)/N=C/CS.[Cl-]; activation energy 19.4 ± 0.8 kcal/mol, reaction energy -14.6 ± 0.8 kcal/mol
2. C=C(C(Cl)CN)N(/C=C/S)NC; activation energy 48.4 ± 0.8 kcal/mol, reaction energy -26.9 ± 0.8 kcal/mol  (addition)
3. C=C(SC/C=N/NC)C(Cl)CN; activation energy 55.2 ± 2.2 kcal/mol, reaction energy -38.0 ± 0.8 kcal/mol  (addition)


Start: C=C=NC(Cl)(CN)OCCO
1. C=C/N=C(\Cl)CN.O=CCO; activation energy 49.3 ± 0.8 kcal/mol, reaction energy -2.5 ± 0.8 kcal/mol
2. C=C=N[C@H](OCCO)[C@H](N)Cl; activation energy 61.2 ± 0.8 kcal/mol, reaction energy 0.4 ± 0.8 kcal/mol
3. C=C=NC(Cl)(CN)OC=C.O; activation energy 73.9 ± 0.8 kcal/mol, reaction energy 13.9 ± 0.8 kcal/mol  (loss of water)
4. N#CCCCO.NCC(=O)Cl; activation energy 77.2 ± 2.1 kcal/mol, reaction energy -30.6 ± 0.8 kcal/mol
5. C=C=NC(O)(Cl)CN.C=CO; activation energy 77.3 ± 0.8 kcal/mol, reaction energy 12.0 ± 0.8 kcal/mol
6. C=C=NC(Cl)(CN)OC.C=O; activation energy 112.0 ± 0.8 kcal/mol, reaction energy 22.2 ± 0.8 kcal/mol  (loss of formaldehyde)


Start: CCC(O)OCC[SiH2]C
1. CCC=O.C[SiH2]CCO; activation energy 46.0 ± 0.6 kcal/mol, reaction energy 14.3 ± 0.6 kcal/mol
2. C/C=C/OCC[SiH2]C.O; activation energy 80.0 ± 0.6 kcal/mol, reaction energy 17.9 ± 0.6 kcal/mol  (loss of water)
3. CC.C[SiH2]CCOC=O; activation energy 87.8 ± 0.6 kcal/mol, reaction energy 1.1 ± 0.6 kcal/mol  (loss of ethane)


Start: C=C/C=C(\Br)N/C=C/C
1. C=CC/C(Br)=N/C=C/C; activation energy 59.3 ± 0.6 kcal/mol, reaction energy -6.5 ± 0.6 kcal/mol  ([1,3] hydrogen shift)
2. C=C/C=C(Br)/N=C/CC; activation energy 69.8 ± 0.6 kcal/mol, reaction energy -6.9 ± 0.6 kcal/mol  ([1,3] hydrogen shift)


Start: CC#CC(C)(C=S)N=N
1. CC=C=C(C)C=S.N#N; activation energy 4.7 ± 0.6 kcal/mol, reaction energy -62.5 ± 0.6 kcal/mol  (loss of nitrogen)
2. C=C=C1[C@H](S)[C@@]1(C)N=N; activation energy 41.5 ± 0.6 kcal/mol, reaction energy 14.2 ± 0.6 kcal/mol
3. CC#C/C(C)=C/S.N#N; activation energy 63.6 ± 0.7 kcal/mol, reaction energy -60.5 ± 0.6 kcal/mol  (loss of nitrogen)


Start: CSC(=O)[O-]
1. [CH2-]SC(=O)O; activation energy 60.3 ± 0.4 kcal/mol, reaction energy 50.4 ± 0.4 kcal/mol  ([1,4] hydrogen shift)
2. COC(=O)[S-]; activation energy 69.5 ± 0.4 kcal/mol, reaction energy 12.3 ± 0.4 kcal/mol  ([1,3] shift of a group)
3. [CH2-][SH+]C(=O)[O-]; activation energy 81.8 ± 0.4 kcal/mol, reaction energy 53.6 ± 0.3 kcal/mol  ([1,2] hydrogen shift)


Start: CC1(Cl)CCN1O
1. CC1(Cl)CC=N1.O; activation energy 66.3 ± 0.5 kcal/mol, reaction energy -17.9 ± 0.5 kcal/mol  (loss of water)
2. CCC(C)(Cl)N=O; activation energy 96.0 ± 0.5 kcal/mol, reaction energy -0.5 ± 0.5 kcal/mol


Start: CCC1=C(C(F)=C=O)CC1
1. C/C=C1\CC\C1=C(/F)C=O; activation energy 29.8 ± 0.7 kcal/mol, reaction energy -15.4 ± 0.7 kcal/mol  ([1,5] hydrogen shift)
2. CCC12CCC1=C(F)C2=O; activation energy 30.2 ± 0.7 kcal/mol, reaction energy 9.2 ± 0.7 kcal/mol  (ring closure (ring of 4))
3. C=C(CC)C(=C)C(F)=C=O; activation energy 35.2 ± 0.7 kcal/mol, reaction energy -5.9 ± 0.7 kcal/mol  (ring opening)
4. C/C=C1\CC\C1=C(/F)[C]O; activation energy 47.5 ± 0.7 kcal/mol, reaction energy 31.8 ± 0.7 kcal/mol  ([1,6] hydrogen shift)
5. CC[C@]12C[C@H]1/C2=C(/F)C=O; activation energy 56.5 ± 0.7 kcal/mol, reaction energy 11.8 ± 0.7 kcal/mol
6. C/C=C1\CC\C1=C(\F)C=O; activation energy 57.6 ± 0.7 kcal/mol, reaction energy -15.8 ± 0.7 kcal/mol  ([1,5] hydrogen shift)
7. CCC1=CC/C1=C(/F)C=O; activation energy 71.0 ± 0.7 kcal/mol, reaction energy -12.7 ± 0.7 kcal/mol  ([1,5] hydrogen shift)
8. O=C1CCC2CCC2=C1F; activation energy 78.9 ± 0.8 kcal/mol, reaction energy -35.4 ± 0.7 kcal/mol